Calculated reaction path (electronic energies, gas phase; from a machine-learned potential, ±3 kJ/mol)

C/C=C(/F)O/C(C)=C/CC → C=C=CCC.CCC(=O)F

Start (Å)
C -1.91 -2.06 -2.45
C -1.38 -2.71 -1.21
C -0.45 -2.16 -0.44
F -0.03 -2.76 0.69
O 0.22 -1.03 -0.70
C 0.24 -0.07 0.32
C -1.10 0.22 0.92
C 1.41 0.52 0.56
C 1.66 1.66 1.50
C 2.03 2.94 0.75
H -1.53 -1.04 -2.54
H -3.00 -2.03 -2.43
H -1.61 -2.61 -3.34
H -1.74 -3.68 -0.92
H -1.81 0.46 0.14
H -1.48 -0.66 1.45
H -1.04 1.04 1.62
H 2.25 0.16 -0.01
H 2.48 1.39 2.16
H 0.80 1.84 2.13
H 2.27 3.75 1.45
H 2.89 2.79 0.10
H 1.20 3.27 0.13

Saddle point (Å), 200 kJ/mol above the start
C -1.75 -1.82 -1.78
C -1.26 -2.55 -0.57
C 0.10 -2.54 -0.25
F 0.49 -3.47 0.66
O 0.87 -1.61 -0.48
C 0.22 0.04 0.59
C -1.09 -0.23 0.94
C 1.32 0.75 0.51
C 1.44 2.12 1.11
C 1.69 3.18 0.04
H -1.12 -0.96 -1.99
H -2.78 -1.48 -1.64
H -1.74 -2.46 -2.67
H -1.84 -3.39 -0.19
H -1.85 0.37 0.45
H -1.33 -1.40 0.40
H -1.27 -0.44 1.99
H 2.17 0.34 -0.01
H 2.27 2.12 1.82
H 0.54 2.36 1.68
H 1.82 4.16 0.49
H 2.59 2.94 -0.53
H 0.85 3.22 -0.66

Product (Å), 3 kJ/mol from the start
C -1.56 -1.80 -1.80
C -1.19 -2.70 -0.63
C 0.25 -2.58 -0.25
F 0.53 -3.34 0.83
O 1.11 -1.96 -0.77
C -0.26 0.58 1.08
C -1.44 0.18 1.47
C 0.92 0.98 0.70
C 1.52 2.31 1.06
C 1.86 3.14 -0.18
H -1.36 -0.76 -1.56
H -2.61 -1.92 -2.04
H -0.97 -2.06 -2.68
H -1.38 -3.75 -0.84
H -2.33 0.39 0.89
H -1.77 -2.46 0.27
H -1.57 -0.37 2.40
H 1.52 0.32 0.08
H 2.43 2.14 1.64
H 0.83 2.86 1.70
H 2.34 4.07 0.09
H 2.53 2.59 -0.84
H 0.95 3.37 -0.74

Changing bonds at start, saddle and product (Å; atoms numbered as listed): O5-C6 1.41, 2.08, 3.43; C7-H16 1.09, 1.30, 2.92; C2-H16 3.36, 1.51, 1.09